Ring closure (ring of 5), calculated (electronic energies, gas phase; from a machine-learned potential)

barrier, reaction energy in kcal/mol
O/C(=C/P)OC(=S)Cl>>OC1=[O+]C([S-])(Cl)[PH2]=C1  21 ± 1  10 ± 1
C=CNC(=C=O)CC>>CCC1=C([O-])CC=[NH+]1  15 ± 1  -10 ± 1
C=NC(=S)C(=S)C(C)C>>CC(C)C1=[S+]CN=C1[S-]  13 ± 1  1 ± 2
C#CC#COC=C>>C#CC1=[C-][O+]=CC1  48 ± 1  21 ± 1